Isomers, calculated energies in kcal/mol (gas phase, electronic energies; best shapes found)

C=C(C)C(=O)C(Cl)C(=N)Br < COC1=C(C)N=C(Br)C1Cl < C=C=C(OC)C(Cl)C(=N)Br
0, 9 ± 1, 36 ± 1

CCC1=N[C@@H](C)[C@@H]1O < C/C=C/C(CC)=N\O < C/C=C/C(CC)=N/O < C/C=C\C(CC)=N\O < CCC1=[N+]([O-])C(C)C1 < CCC1=CC(C)N1O
0, 14 ± 1, 16 ± 1, 17 ± 1, 26 ± 1, 38 ± 1

C=C1NC=NC(O)=C1N < N=C1CC=NC(O)=C1N < N=C1C(O)=N[C@@H]2C[C@H]1N2 < NC1=C2CC(N=C1O)N2
0, 5 ± 1, 23 ± 1, 75 ± 1

C=C1OC/C1=C(\Cl)C=O < O=C1CC2=C(CO2)C1Cl < ClC1=COCC2=C1CO2 < ClC1=CO[C@@]23C[C@@]12CO3
0, 4 ± 1, 17 ± 1, 32 ± 1

CC(C)[C@H]1S[C@H]1F < C=C(CC)C(F)S < C[C@@H]1C[C@H]1[C@H](F)S
0, 4 ± 1, 8 ± 1

C/N=C1/CC1C=O < C=C1[C]N(C)OC1 < CN1OCC2=C1C2
0, 35 ± 1, 74 ± 1

C=CC(Br)C[O-] < [CH2-]/C=C(/Br)CO < C=[C-]C(Br)CO < BrC1[CH-]COC1
0, 7 ± 1, 19 ± 1, 20 ± 1

C[C@@]1(Cl)C[C@@H](Cl)O[C@H]1NN < C[C@@](Cl)(/C=C\Cl)[C@@H](O)NN < C[C@@]1(Cl)C[C@@H](Cl)O[C-]1N[NH3+]
0, 17 ± 1, 69 ± 1

NC1=C(Br)N=PC1 < NC1=C=NP(Br)C1 < NC1(Br)[C]N=PC1
0, 37 ± 2, 56 ± 2

COC[C@@](C)(S)[C@H](C)C#N < COC/C(S)=C(\C)C(C)=N < COCC(C)(S)C(C)=C=N < COC[C@@]1(C)S[C@]1(C)[C]N
0, 17 ± 1, 27 ± 1, 45 ± 1